Computed reactant, transition state and product (electronic energies, gas phase; ±0.03 eV)

COC/C(C)=C\NO → C=C(C)/C=N/O.CO (loss of methanol)

Reactant (Å):
C -0.061 1.752 -2.137
O -0.162 1.143 -0.870
C 0.000 -0.258 -0.957
C -0.075 -0.928 0.381
C -0.410 -2.390 0.315
C 0.196 -0.349 1.557
N 0.685 0.950 1.761
O 0.081 1.501 2.941
H -0.818 1.355 -2.820
H 0.929 1.589 -2.574
H -0.224 2.816 -2.000
H -0.783 -0.673 -1.606
H 0.964 -0.488 -1.438
H 0.307 -2.931 -0.308
H -1.398 -2.548 -0.120
H -0.393 -2.839 1.305
H 0.121 -0.921 2.472
H 0.410 1.552 0.995
H 0.843 1.744 3.470

Transition state (Å), 1.70 eV above it:
C 0.021 1.956 -1.707
O -0.589 1.063 -0.792
C 0.216 -0.550 -0.880
C -0.056 -1.227 0.326
C -0.962 -2.424 0.405
C 0.299 -0.499 1.459
N 0.650 0.766 1.294
O 0.875 1.440 2.520
H -0.070 1.561 -2.719
H 1.080 2.099 -1.475
H -0.486 2.919 -1.653
H -0.204 -0.933 -1.802
H 1.206 -0.110 -0.980
H -0.697 -3.184 -0.330
H -2.012 -2.163 0.250
H -0.888 -2.885 1.390
H 0.213 -0.886 2.469
H -0.049 1.187 0.238
H 1.670 1.950 2.353

Product (Å), at -0.28 eV:
C 0.527 3.603 -1.057
O -0.487 2.889 -0.367
C 0.475 -1.828 -1.068
C -0.049 -1.980 0.153
C -0.617 -3.281 0.638
C -0.085 -0.876 1.120
N -0.142 0.339 0.731
O -0.130 1.224 1.801
H 0.400 3.528 -2.137
H 1.523 3.252 -0.788
H 0.434 4.646 -0.768
H 0.479 -2.645 -1.775
H 0.908 -0.886 -1.373
H -0.538 -4.049 -0.128
H -1.667 -3.170 0.912
H -0.087 -3.625 1.527
H -0.079 -1.097 2.186
H -0.420 1.954 -0.595
H -0.234 2.078 1.351

Changing bonds at start, saddle and product (Å; atoms numbered as listed): O2–C3 1.41, 1.81, 4.86; N7–H18 1.01, 1.33, 2.11; O2–H18 1.99, 1.17, 0.97